Calculated reactions (electronic energies, gas phase; relative to separate molecules; machine-learned potential, ±3 kJ/mol)

From CC1=C(F)C(Cl)OC1
* Cc1cocc1F.Cl, Ea = 137 kJ/mol  (loss of hydrogen chloride)
* CC1(Cl)COC=C1F, Ea = 152 kJ/mol  ([1,3] shift of a group)
* C=C(C)C(F)(Cl)C=O, Ea = 220 kJ/mol

---

From CCc1ccn(Cl)n1.F/C(Cl)=C/S
* CCC1=NN(Cl)[C@H]([C@](F)(Cl)C=S)C1, Ea = 123 kJ/mol  (addition)
* CCC1=NN(Cl)C[C@H]1[C@@](F)(Cl)C=S, Ea = 141 kJ/mol  (addition)

---

From N=CC1=C2CC[SiH2]C2CN1
* C1=C2CC[SiH2]NC=C2NC1, Ea = 230 kJ/mol  ([1,5] shift of a group)
* C=[NH+][C-](C=N)C1=C[SiH2]CC1, Ea = 249 kJ/mol  (ring opening)